Easiest reactions found, calculated (gas phase, electronic energies; products apart; closed-shell steps only; ±0.6 kcal/mol)

CPC(C)(CBr)CCS

| product | barrier (kcal/mol) | reaction energy (kcal/mol) |
|---|---|---|
| C=CC(C)(CBr)PC.S | 72.6 | 16.6 |
| C=S.CPC(C)(C)CBr | 85.0 | 23.4 |